Isomers, calculated energies in eV (gas phase, electronic energies; best shapes found)

CC(C)(C)CC(=N)O  0.00
CC(C)(C)C/C=N\O  1.77 ± 0.02
CC(C)(C)C/C=[NH+]\[O-]  2.18 ± 0.02
CC(C)(C)CCN=O  2.48 ± 0.02

C=C1CO[C@@H](C#N)[C@@]1(C)F  0.00
C=C(C=O)C(C)(F)C=C=N  0.68 ± 0.03
C=C(F)C(=C)COC=C=N  1.97 ± 0.03
C[C@@]1(F)[C@H]2OC[C@@]13CN=C23  3.39 ± 0.03

COCC/C(=N/O)c1ccc(F)cc1  0.00
COC/C=C(\NO)c1ccc(F)cc1  0.53 ± 0.04
COCC/C(N=O)=C1\C=CC(F)=CC1  1.73 ± 0.10

COC(=O)/C(C)=N\O  0.00
C=C(NO)C(=O)OC  0.52 ± 0.02
COC(=O)C(C)N=O  0.74 ± 0.02

C/N=C(/O)S  0.00
C/C(S)=N/O  1.15 ± 0.02
C=C(S)NO  1.93 ± 0.02

CC1(C)CC(Cl)C=N1  0.00
C[C@@H]1CN=C[C@@H](Cl)C1  0.13 ± 0.02
C=C1C[C@@H](N)[C@H](Cl)C1  0.23 ± 0.02
CC1=CC(Cl)CNC1  0.25 ± 0.02
C=C1CNCC(Cl)C1  0.35 ± 0.02
C=C(C)CC(Cl)C=N  0.79 ± 0.02

C[C@@H]1CS[C@@](C)(F)C1  0.00
C[C@@H]1CSC[C@@H](F)C1  0.14 ± 0.02
C/C(F)=C/C(C)CS  0.88 ± 0.02
C/C(F)=C\C(C)CS  0.90 ± 0.02
C=C(F)CC(C)CS  0.98 ± 0.02

C/C=C1/C(=O)C(C)=C1Br  0.00
CC#C/C(Br)=C(/C)C=O  0.47 ± 0.03
CC=C=C(Br)C(C)=C=O  0.73 ± 0.03
C=CC1=C(Br)C1(C)C=O  1.34 ± 0.03
CC#CC1(Br)C(C)=C1O  2.12 ± 0.03

ONC1CCOC1  0.00
COCC/C=N/O  0.19 ± 0.02
COC/C=C/NO  0.78 ± 0.02
COCCCN=O  0.86 ± 0.02

C#CC(/N=C/BN)SC  0.00
C#C[C@@H](N[C@@H]1BN1)SC  1.58 ± 0.03
C#C[C@@H]([NH2+][C@@H]1[BH-]=N1)SC  2.81 ± 0.03
[BH+]N[CH-]NC(C#C)SC  3.79 ± 0.09